Ring closure (ring of 5), calculated reaction energy (electronic energies, gas phase; closed-shell steps only)

(reaction energy; kJ/mol)
CN=C=C(O)C(=S)C(=O)O → C/N=C1\OC(=[OH+])C([S-])=C1O: -4 ± 3
N=NC(=S)/C(O)=C\S → OC1=C([S-])N=[NH+]C1S: -6 ± 9
C=C(N=N)N(C)/C=C(/C)SC → CSC1(C)C=[N+](C)[C-](N=N)C1: -33 ± 3
OB1N=CCO/C1=C(/F)Cl → O[B-]1=N[C@H]2C[O+]=C1[C@]2(F)Cl: +214 ± 3